Isomers, calculated energies in eV (gas phase, electronic energies; best shapes found; ±0.03 eV)

| isomer | energy |
|---|---|
| CC(C)(Cl)C(S)=C=N | 0.00 |
| CC(C)=C=C(Cl)NS | 1.06 |
| CC(C)(Cl)C#CNS | 1.24 |
| CC(C)(Cl)C=C=[NH+][S-] | 1.31 |

---

| isomer | energy |
|---|---|
| CC1(O)CNOCC1=O | 0.00 |
| CC1(O)CNOC=C1O | 0.41 |
| C=NOC/C(O)=C(\C)O | 0.62 |
| C[C@@]12CNOC[C@]1(O)O2 | 0.69 |
| C=C(O)C(C)(O)CN=O | 0.99 |

---

| isomer | energy |
|---|---|
| C/C=C/N[SiH2]Cl | 0.00 |
| C/C(Cl)=C/[SiH2]N | 1.08 |
| C[C@@H](Cl)[C@H]1N[SiH2]1 | 2.40 |

---

| isomer | energy |
|---|---|
| B1OC[C@@H]2CCCC[C@@H]12 | 0.00 |
| C=C1CCCC(BO)C1 | 0.15 |
| C=C1CCC(BO)CC1 | 0.19 |
| C=C1CCCCC1BO | 0.19 |
| C=CCC/C(C)=C\BO | 0.87 |
| C#CCCCCCBO | 1.63 |